Computed reactions, easiest found (electronic energies, gas phase; products apart; ±3 kJ/mol)

{"reactant": "C=C=CC(C)(C)/N=C(/C)F", "reactions_kj_mol": [{"product": "C#CCC(C)(F)N=C(C)C", "reaction_energy": 8, "barrier": 159, "type": "[3,3] sigmatropic shift"}, {"product": "C=C=CC(C)(C)N=C=C.F", "reaction_energy": 117, "barrier": 206, "type": "loss of hydrogen fluoride"}, {"product": "C=C(F)C=C(C)C.CC#N", "reaction_energy": -33, "barrier": 260}, {"product": "C=C(F)N=C(C)C.C=C=C", "reaction_energy": 121, "barrier": 357}]}